Computed reactant, transition state and product (gas phase, no zero-point energy; ±0.6 kcal/mol)

CSCCCC=[N+]=[N-] → C=CCCSC.N#N (loss of nitrogen)

18
reactant, positions in Å
C -0.3 -1.3 0.2
C -0.6 0.2 0.3
C -0.7 0.9 -1.0
C -0.2 -2.0 1.6
N -1.2 -2.5 2.1
N -2.2 -2.9 2.6
S 0.8 0.8 -2.1
C 1.8 1.9 -1.1
H -1.1 -1.8 -0.3
H 0.6 -1.5 -0.3
H 0.2 0.7 0.9
H -1.5 0.3 0.9
H -1.0 1.9 -0.9
H -1.5 0.4 -1.7
H 0.7 -2.0 2.1
H 2.7 2.1 -1.6
H 2.0 1.5 -0.1
H 1.3 2.9 -1.0

18
transition state, 31.1 kcal/mol above the reactant
C -0.3 -1.4 0.1
C -0.6 0.1 0.3
C -0.7 0.8 -1.0
C 0.0 -2.2 1.3
N -1.6 -2.1 2.4
N -2.5 -2.5 3.0
S 0.8 0.8 -2.1
C 1.9 1.9 -1.1
H -1.0 -1.9 -0.5
H 0.7 -1.5 -0.4
H 0.2 0.5 0.9
H -1.5 0.2 0.8
H -1.0 1.9 -0.9
H -1.4 0.3 -1.7
H 0.6 -1.6 2.0
H 2.8 2.0 -1.6
H 2.1 1.5 -0.1
H 1.4 2.9 -1.0

18
product, -47.6 kcal/mol relative to the reactant
C -0.4 -1.4 -0.2
C -0.8 -0.0 0.1
C -0.9 0.8 -1.2
C 0.6 -2.1 0.4
N -1.0 -0.8 3.5
N -1.4 -1.8 3.9
S 0.6 1.0 -2.1
C 1.6 1.9 -0.9
H -1.0 -2.0 -0.9
H 0.8 -3.1 0.2
H -0.1 0.4 0.8
H -1.8 0.0 0.6
H -1.3 1.8 -0.9
H -1.6 0.3 -1.9
H 1.2 -1.6 1.1
H 2.5 2.2 -1.4
H 1.8 1.3 -0.1
H 1.1 2.8 -0.6

Bond lengths, start to saddle to product (Å; atoms in order): C1–H10 1.09, 1.11, 2.11; C4–N5 1.30, 2.01, 3.66; C4–H10 2.12, 1.96, 1.08


CC/C=C/C(N)(Br)C(C)C → CC/C=C/C(=[NH2+])C(C)C.[Br-] (dissociation)

26
reactant, positions in Å
C 3.0 -0.2 2.4
C 2.0 0.7 1.6
C 1.3 -0.0 0.6
C -0.0 -0.1 0.6
C -0.8 -0.9 -0.5
N 0.0 -1.7 -1.3
Br -2.1 -2.1 0.6
C -1.7 0.0 -1.4
C -0.8 0.8 -2.3
C -2.6 1.0 -0.6
H 2.4 -1.0 3.0
H 3.7 -0.7 1.8
H 3.5 0.3 3.2
H 2.7 1.5 1.2
H 1.3 1.2 2.3
H 1.9 -0.5 -0.2
H -0.6 0.4 1.3
H 0.5 -2.4 -0.7
H -0.5 -2.2 -1.9
H -2.3 -0.7 -1.9
H -0.2 0.2 -3.0
H -0.1 1.5 -1.8
H -1.5 1.5 -3.0
H -3.2 0.4 0.2
H -3.3 1.5 -1.3
H -2.0 1.7 -0.1

26
transition state, 14.6 kcal/mol above the reactant
C 2.9 -0.6 2.5
C 2.2 0.5 1.6
C 1.5 -0.1 0.5
C 0.2 0.1 0.3
C -0.6 -0.5 -0.8
N -0.2 -1.7 -1.1
Br -1.6 -2.3 1.5
C -1.6 0.2 -1.6
C -1.0 1.3 -2.4
C -2.7 0.8 -0.6
H 2.1 -1.2 2.9
H 3.5 -1.2 1.9
H 3.4 -0.1 3.3
H 3.0 1.2 1.2
H 1.6 1.1 2.2
H 2.0 -0.7 -0.2
H -0.4 0.8 0.9
H 0.2 -2.3 -0.4
H -0.8 -2.2 -1.8
H -2.1 -0.5 -2.2
H -0.2 0.8 -3.1
H -0.4 2.0 -1.8
H -1.7 1.8 -3.0
H -3.0 0.1 0.1
H -3.5 1.2 -1.2
H -2.2 1.7 -0.1

26
product, 2.4 kcal/mol relative to the reactant
C 2.2 -0.4 3.0
C 2.1 0.5 1.8
C 1.4 -0.2 0.7
C 0.3 0.3 0.1
C -0.5 -0.4 -0.9
N -0.3 -1.7 -1.2
Br 1.5 -3.7 0.3
C -1.6 0.3 -1.7
C -1.0 1.5 -2.4
C -2.7 0.7 -0.7
H 1.2 -0.5 3.4
H 2.5 -1.4 2.8
H 2.8 0.1 3.8
H 3.1 0.6 1.4
H 1.7 1.5 2.0
H 1.7 -1.2 0.4
H -0.1 1.2 0.4
H 0.4 -2.4 -0.6
H -0.8 -2.1 -1.9
H -2.0 -0.4 -2.4
H -0.2 1.2 -3.1
H -0.6 2.2 -1.7
H -1.7 2.0 -3.0
H -3.1 -0.1 -0.2
H -3.5 1.2 -1.3
H -2.3 1.5 -0.0

Changing bonds at start, saddle and product (Å; atoms numbered as listed): C5–Br7 2.08, 3.08, 4.01


C=C=C=COC(=O)Cl → C#CC(=C)OC(=O)Cl ([3,3] sigmatropic shift)

11
reactant, positions in Å
C -1.1 2.5 -0.3
C -0.8 1.2 -0.4
C -0.5 0.0 -0.5
C -0.3 -1.3 -0.7
O 0.6 -2.1 -0.0
C 1.3 -1.7 1.0
O 1.3 -0.6 1.4
Cl 2.2 -3.0 1.6
H -0.6 3.1 0.5
H -1.8 3.0 -0.9
H -0.8 -1.8 -1.5

11
transition state, 35.7 kcal/mol above the reactant
C 0.9 1.9 -0.6
C 0.1 0.8 -0.5
C -1.1 0.2 -0.9
C -1.6 -0.9 -0.4
O -0.7 -1.8 0.7
C 0.4 -1.2 1.0
O 0.9 -0.2 0.7
Cl 1.3 -2.2 2.2
H 1.8 2.0 -0.1
H 0.5 2.6 -1.3
H -2.4 -1.5 -0.6

11
product, -6.2 kcal/mol relative to the reactant
C 0.8 1.6 -0.5
C 0.2 0.5 -0.1
C -1.0 -0.0 -0.6
C -2.1 -0.4 -1.1
O -0.3 -2.0 1.1
C 0.6 -1.4 1.3
O 1.0 -0.2 0.8
Cl 1.9 -1.9 2.4
H 1.7 2.0 -0.2
H 0.2 2.2 -1.3
H -3.0 -0.7 -1.5

Bond lengths, start to saddle to product (Å; atoms in order): C4–O5 1.39, 1.67, 3.23; C2–O7 3.33, 1.73, 1.40